Calculated reactions, lowest barriers found (electronic energies, gas phase; products apart; closed-shell steps only)

Reactant: C=C(C=N)C(=O)C(C)C=C=O
Product: C=C(C=N)C1OC(=O)C=C1C
Barrier: 1.32 ± 0.03 eV
Reaction energy: -1.09 ± 0.03 eV

Reactant: C=C(C=N)C(=O)C(C)C=C=O
Product: C=C(C=N)C1=C(C)CC(=O)O1
Barrier: 1.56 ± 0.03 eV
Reaction energy: -1.00 ± 0.03 eV

Reactant: C=C(C=N)C(=O)C(C)C=C=O
Product: C=C1C(=O)[C@H](C)[C@H]2C(=O)N[C@@H]12
Barrier: 2.06 ± 0.03 eV
Reaction energy: -1.30 ± 0.03 eV

Reactant: C=C(C=N)C(=O)C(C)C=C=O
Product: C=CC=C=O.CC(=C=O)C=N
Barrier: 2.80 ± 0.03 eV
Reaction energy: +0.94 ± 0.03 eV

---

Reactant: CS[C@H]1C[C@@H](S)[C@H]1C
Product: CCC(CC=S)SC
Barrier: 2.88 ± 0.03 eV
Reaction energy: -0.07 ± 0.02 eV

Reactant: CS[C@H]1C[C@@H](S)[C@H]1C
Product: CS[C@@H](C)[C@H](C)C=S
Barrier: 2.97 ± 0.02 eV
Reaction energy: -0.11 ± 0.02 eV

Reactant: CS[C@H]1C[C@@H](S)[C@H]1C
Product: CS[C@H]1C=C[C@H]1C.S
Barrier: 3.28 ± 0.02 eV
Reaction energy: +1.15 ± 0.02 eV

---

Reactant: CO[C@]1(F)C[C@@H]1C
Product: COC(F)=C(C)C
Barrier: 3.08 ± 0.02 eV
Reaction energy: -0.41 ± 0.02 eV

Reactant: CO[C@]1(F)C[C@@H]1C
Product: C=C(C)C(F)OC
Barrier: 3.12 ± 0.02 eV
Reaction energy: -0.45 ± 0.02 eV

---

Reactant: CN1CC(C(=N)S)CN1
Product: CN1CC(C(N)=S)CN1
Barrier: 1.33 ± 0.03 eV
Reaction energy: -0.60 ± 0.03 eV

Reactant: CN1CC(C(=N)S)CN1
Product: C=NCC(CN)C(=N)S
Barrier: 3.06 ± 0.03 eV
Reaction energy: -0.48 ± 0.03 eV

Reactant: CN1CC(C(=N)S)CN1
Product: CN1CCCN1.N=C=S
Barrier: 3.50 ± 0.03 eV
Reaction energy: +0.30 ± 0.03 eV

---

Reactant: CC(ON)OB(S)C=N
Product: C=CON.N=CB(O)S
Barrier: 2.44 ± 0.03 eV
Reaction energy: +0.96 ± 0.03 eV

Reactant: CC(ON)OB(S)C=N
Product: C=COB(S)C=N.NO
Barrier: 3.23 ± 0.03 eV
Reaction energy: +0.99 ± 0.03 eV

---

Reactant: O=C1[C@H]2OC=C[C@@H]1O2
Product: O=C/C=C\C(=O)C=O
Barrier: 0.77 ± 0.01 eV
Reaction energy: -0.72 ± 0.02 eV

---

Reactant: C=C1CNC(F)C1
Product: C=C1CC=NC1.F
Barrier: 1.74 ± 0.02 eV
Reaction energy: +0.54 ± 0.02 eV

Reactant: C=C1CNC(F)C1
Product: C=C1C=CNC1.F
Barrier: 1.78 ± 0.02 eV
Reaction energy: +0.58 ± 0.02 eV

Reactant: C=C1CNC(F)C1
Product: C=C(C)C/N=C/F
Barrier: 3.50 ± 0.02 eV
Reaction energy: +0.53 ± 0.02 eV

Reactant: C=C1CNC(F)C1
Product: C[C@]12C[C@H](F)N1C2
Barrier: 4.06 ± 0.02 eV
Reaction energy: +1.30 ± 0.02 eV

---

Reactant: CC(C)=C=CC(C)/N=C/Cl
Product: C/C=C/C=C(C)C.N#CCl
Barrier: 2.07 ± 0.03 eV
Reaction energy: -0.06 ± 0.03 eV

Reactant: CC(C)=C=CC(C)/N=C/Cl
Product: C/C=C\C=C(C)C.N#CCl
Barrier: 2.12 ± 0.03 eV
Reaction energy: -0.01 ± 0.03 eV

Reactant: CC(C)=C=CC(C)/N=C/Cl
Product: C#CC(C)C.C=C/N=C/Cl
Barrier: 2.65 ± 0.03 eV
Reaction energy: +1.18 ± 0.03 eV

Reactant: CC(C)=C=CC(C)/N=C/Cl
Product: CC(C)C1=CC1(C)/N=C/Cl
Barrier: 3.16 ± 0.09 eV
Reaction energy: +0.69 ± 0.03 eV